Hydrogen shift, carried by another molecule, calculated barrier and reaction energy (gas phase, no zero-point energy; relative to the pair in contact; products in contact; closed-shell steps only; ±0.5 kcal/mol)

barrier, reaction energy in kcal/mol
O/C=C\c1ccncc1.[Cl-] → O=CCc1ccncc1.[Cl-]: 18, 2
N#C/C=C/O.[Cl-] → N#CCC=O.[Cl-]: 24, 10
CS(=O)(=O)/C=C\O.[Cl-] → CS(=O)(=O)CC=O.[Cl-]: 25, 4
CS(=O)/C=C/O.[Cl-] → CS(=O)CC=O.[Cl-]: 26, 0
C=C/C=C/O.[Cl-] → C=CCC=O.[Cl-]: 29, 6
O/C=C\CCO.[Cl-] → O=CCCCO.[Cl-]: 31, 1
CC(=O)/C=C/O.[Br-] → CC(=O)CC=O.[Br-]: 31, 5
O/C=C/c1ccc(Cl)cc1.[Br-] → O=CCc1ccc(Cl)cc1.[Br-]: 34, 0
O/C=C/c1ccc(F)cc1.[Br-] → O=CCc1ccc(F)cc1.[Br-]: 35, 0
O/C=C\F.[Br-] → O=CCF.[Br-]: 37, -9
C=CO.[Br-] → CC=O.[Br-]: 42, -3
N#C/C=C/O.[Cl-] → N=C=C=CO.[Cl-]: 66, 55